Calculated relative energies of isomers, kJ/mol (gas phase, no zero-point energy; best shapes found; ±1.3 kJ/mol)

| isomer | energy |
|---|---|
| C=C(C)C(C)C(=O)O | 0 |
| C[C@H](C=O)[C@H](C)C=O | 65 |
| CC1=CO[C@@H](O)[C@H]1C | 68 |
| C/C(=C/O)C(C)C=O | 89 |
| C/C(=C\O)C(C)C=O | 96 |